Loss of acetaldehyde, calculated barrier and reaction energy (gas phase, electronic energies; products apart; closed-shell steps only)

(barrier, reaction energy; kcal/mol)
CS/C=C(/F)C(C)O | CC=O.CS/C=C/F | 89.7 ± 0.6 | 16.9 ± 0.6
CC(=C=O)OC(C)Br | CC(Br)=C=O.CC=O | 67.8 ± 2.1 | 5.7 ± 0.6
C#CC(OCC)C(=C)C | C#CC=C(C)C.CC=O | 46.0 ± 0.4 | -3.0 ± 0.4
CC/C(C#N)=N/CC(C)O | C=NC(C#N)CC.CC=O | 52.1 ± 0.7 | 20.1 ± 0.7
C=COC1N=CCCN1 | C1=NC=NCC1.CC=O | 33.5 ± 0.6 | 2.4 ± 0.6
C[C@H](O)C(C)(CS)[C@H](C)O | CC=O.C[C@H](O)[C@H](C)CS | 88.9 ± 0.7 | 13.1 ± 0.7
C=C(C(=O)NCC)C(C)O | C=C=C(O)NCC.CC=O | 57.1 ± 0.7 | 58.6 ± 0.7
C[C@H](O)O[C@H](CNN)SS | CC=O.NNCC(O)SS | 49.2 ± 0.7 | 15.0 ± 0.7
C/C(=C\C(C)O)CS | C=C(C)CS.CC=O | 85.5 ± 0.6 | 13.9 ± 0.6
C[C@H](O)[C@H](C)OC=O | CC(O)C=O.CC=O | 94.9 ± 0.3 | 26.6 ± 0.3
CC(=N)[C@](C)(Cl)[C@@H](C)O | C/C(N)=C(\C)Cl.CC=O | 35.0 ± 0.6 | 16.6 ± 0.6
C=C(C(=O)NCC)C(C)O | C=CC(=O)NCC.CC=O | 90.5 ± 0.7 | 16.9 ± 0.7